Computed reactions, easiest found (gas phase, electronic energies; relative to the pair in contact; products in contact)

Reactions of C=C/C=C/B(O)O.C=[N+]([O-])[O-]
1. O=[N+]([O-])CC/C=C/C=[B-](O)O; barrier 90 ± 3 kJ/mol; energy change 9 ± 3 kJ/mol
2. C=CC(C=[B-](O)O)C[N+](=O)[O-]; barrier 92 ± 3 kJ/mol; energy change 62 ± 3 kJ/mol
3. C=C=CC=[B-](O)O.C[N+](=O)[O-]; barrier 185 ± 3 kJ/mol; energy change 153 ± 3 kJ/mol

* * *

Reactions of CC(=O)O.N#CCN=C=[N-]
1. C=C=O.N#CC/N=C(/[NH-])O; barrier 227 ± 3 kJ/mol; energy change 151 ± 3 kJ/mol

* * *

Reactions of COC(=O)c1ccccn1.[F-]
1. COC(=O)C1=CC=CC(F)[N-]1; barrier 53 ± 3 kJ/mol; energy change 42 ± 4 kJ/mol
2. COC(=O)/C=C1/C=CC=N1.[F-]; barrier 392 ± 9 kJ/mol; energy change 95 ± 3 kJ/mol